Computed reactions, easiest found (gas phase, electronic energies; reactants and products apart; closed-shell steps only; from a machine-learned potential)

reaction, barrier, reaction energy (kJ/mol)
B/N=C1\C(=S)[C@H](N=C)[C@H]1C >> [BH2-]=N/C(=C/C)C(=S)C=[N+]=C  186 ± 9  130 ± 9
B/N=C1\C(=S)[C@H](N=C)[C@H]1C >> BN=C(C=C)C(=S)/C=N/C  244 ± 3  -13 ± 3
B/N=C1\C(=S)[C@H](N=C)[C@H]1C >> B/N=C(/C=C)C(=S)/C=N/C  244 ± 3  -11 ± 3
CC(=O)C[C@H]1[C@@H]2[C@@H](CC#N)[C@H]12 >> C=C(O)C[C@H]1[C@@H]2[C@@H](CC#N)[C@H]12  288 ± 3  46 ± 3
CC(=O)C[C@H]1[C@@H]2[C@@H](CC#N)[C@H]12 >> CC(=O)C/C=C\C=C/CC#N  316 ± 9  -100 ± 3
CC(=O)C[C@H]1[C@@H]2[C@@H](CC#N)[C@H]12 >> CC(=O)C[C@H]1C[C@@H]1/C=C\C#N  363 ± 3  -87 ± 3
NN1C(=[NH2+])[BH-]=C=C1O >> N/N=C(\N)BC#CO  43 ± 9  -113 ± 9
NN1C(=[NH2+])[BH-]=C=C1O >> NN1C(=[NH2+])[BH-]=CC1=O  80 ± 9  -310 ± 9
NN1C(=[NH2+])[BH-]=C=C1O >> N/N=C(\O)C1=C(N)B1  227 ± 9  -184 ± 9
NN1C(=[NH2+])[BH-]=C=C1O >> [NH2+]=C1[BH-]=CC2(O)NN12  320 ± 9  -108 ± 9
CO[C@]1(O)CN[C@H](C)S1 >> COC(=O)CNC(C)S  135 ± 3  -32 ± 3
CO[C@]1(O)CN[C@H](C)S1 >> CC1NCC(=O)S1.CO  195 ± 3  11 ± 3
CO[C@]1(O)CN[C@H](C)S1 >> COC(C)NCC(O)=S  195 ± 3  23 ± 3
CO[C@]1(O)CN[C@H](C)S1 >> CO/C(O)=C\NC(C)S  265 ± 3  83 ± 3
CO[C@]1(O)CN[C@H](C)S1 >> C=CSC(O)(CN)OC  309 ± 3  83 ± 3
CO[C@]1(O)CN[C@H](C)S1 >> CSC(C)NCC(=O)O  332 ± 9  -72 ± 3
CCOC(O)(O)CN >> CCOC(=O)CN.O  162 ± 2  -2 ± 2
CCOC(O)(O)CN >> CCO.NCC(=O)O  182 ± 2  16 ± 2
CCOC(O)(O)CN >> C=C.NCC(O)(O)O  311 ± 2  72 ± 2
C=C=NC1C=C1.OCC1CCP1 >> C/C(=N/C1C=C1)OCC1CCP1  146 ± 4  -128 ± 4